Isomers, calculated energies in kJ/mol (gas phase, no zero-point energy; best shapes found)

S=C1NC(Cl)C12CC2 < N=CC1(C(=S)Cl)CC1 < SC1=NC(Cl)C12CC2
0, 17 ± 2, 59 ± 2

CC1CC=C(CO)N1C < C[C@@H]1CC[C@]2(CO2)N1C < CC1CC=C([CH-]O)[NH+]1C
0, 39 ± 3, 233 ± 3

C/N=C/C(CC#N)COC < COCN(C)/C=C/CC#N < COCN(C)[C@@H]1C[C@@H]1C#N < COCN(C)C1=CC[C]N1
0, 15 ± 3, 58 ± 3, 168 ± 3

C#CC1OC=NN1C < CN1C=C=CN1C=O < C#C/C=[N+](C)/N=C\[O-] < C#C/C=[N+](C)\N=C/[O-] < C=C=CO/C=N\N=C < C#C[C-]1OCN=[N+]1C
0, 12 ± 2, 15 ± 2, 33 ± 2, 64 ± 2, 81 ± 2

CCN(C)/C=C\S(C)=O < CCO[S+](C)/C=C\[N-]C < CC[N-]/C=C\[S+](C)OC
0, 84 ± 3, 87 ± 3

CB1CCCN(C=O)C1 < CB1CCCN(C)C1=O < CCCN1CBCC1=O < CCCN1CB(C)C1=O < CCC/N=C/[BH-](C)C#[O+]
0, 10 ± 3, 29 ± 3, 102 ± 3, 105 ± 3

C=CN(C)C < [CH2-]/[N+](C)=C/C < C=C[NH+]([CH2-])C
0, 136 ± 1, 273 ± 2

CC(C)C1C=CCC1 < C=C/C(=C/C)C(C)C < C=CC(C=C)C(C)C < C=CC1(C(C)C)CC1 < CC(C)[C@@H]1[C@@H]2CC[C@@H]21
0, 66 ± 1, 83 ± 1, 94 ± 1, 122 ± 1

CC1(F)ONCN1CN < C=NOC(C)(F)NCN < [CH2-]C1(F)ONC[NH+]1CN
0, 16 ± 3, 275 ± 3

COC(=S)/C(C=N)=C(/C)O < COC(=S)C(C=N)C(C)=O < C=C(O)C(C=N)C(=S)OC < COC1=C(C=N)C(C)(O)S1
0, 11 ± 3, 55 ± 3, 82 ± 3